Calculated reaction energies (gas phase, electronic energies; reactants and products apart; closed-shell steps only)

{
  "reactant": "C[C@H]([SiH3])C#C[C@@H]1CCS1",
  "reactions_kcal_mol": [
    {
      "product": "C=C.CC([SiH3])C#CC=S",
      "reaction_energy": 25.2,
      "error": 0.6,
      "type": "retro-[2+2] cycloaddition"
    },
    {
      "product": "CC([SiH3])C=C=CCC=S",
      "reaction_energy": 2.9,
      "error": 0.6
    }
  ]
}

* * *

{
  "reactant": "F[C@]1(Cl)SC2=C1[C@H]2Cl",
  "reactions_kcal_mol": [
    {
      "product": "F/C(Cl)=C1/C(=S)C1Cl",
      "reaction_energy": -39.5,
      "error": 0.6,
      "type": "ring opening"
    },
    {
      "product": "FC(Cl)=C=CC(=S)Cl",
      "reaction_energy": -52.2,
      "error": 0.6
    },
    {
      "product": "FC1(Cl)S[C]C=C1Cl",
      "reaction_energy": -39.8,
      "error": 0.6
    }
  ]
}

* * *

{
  "reactant": "SCC1CC=NN1",
  "reactions_kcal_mol": [
    {
      "product": "SCC1CC=[NH+][N-]1",
      "reaction_energy": 23.2,
      "error": 0.5,
      "type": "[1,2] hydrogen shift"
    },
    {
      "product": "N/N=C\\C/C=C/S",
      "reaction_energy": 17.1,
      "error": 0.5
    },
    {
      "product": "SCC1C[C]NN1",
      "reaction_energy": 39.4,
      "error": 0.5,
      "type": "[1,2] hydrogen shift"
    },
    {
      "product": "C=C1CC=NN1.S",
      "reaction_energy": 17.5,
      "error": 0.5,
      "type": "loss of hydrogen sulfide"
    },
    {
      "product": "N=NC/C=C\\CS",
      "reaction_energy": 24.9,
      "error": 0.5
    }
  ]
}

* * *

{
  "reactant": "FCC(CCl)[SiH2]Br",
  "reactions_kcal_mol": [
    {
      "product": "C=CCCl.F[SiH2]Br",
      "reaction_energy": -20.1,
      "error": 0.5
    },
    {
      "product": "C=C(CCl)[SiH2]Br.F",
      "reaction_energy": 11.0,
      "error": 0.5,
      "type": "loss of hydrogen fluoride"
    },
    {
      "product": "C=C(CF)[SiH2]Br.Cl",
      "reaction_energy": 17.2,
      "error": 0.5,
      "type": "loss of hydrogen chloride"
    },
    {
      "product": "FCC(Cl)C[SiH2]Br",
      "reaction_energy": -2.2,
      "error": 0.5
    },
    {
      "product": "CC(Cl)(CF)[SiH2]Br",
      "reaction_energy": -2.0,
      "error": 0.5
    },
    {
      "product": "FC(CCl)C[SiH2]Br",
      "reaction_energy": -4.0,
      "error": 0.5
    }
  ]
}

* * *

{
  "reactant": "C/C=C1/NN=CCO1",
  "reactions_kcal_mol": [
    {
      "product": "C=C/N=[NH+]\\C([O-])=C\\C",
      "reaction_energy": 34.4,
      "error": 2.1,
      "type": "ring opening"
    },
    {
      "product": "C/C=C1/[N-][NH+]=CCO1",
      "reaction_energy": 18.2,
      "error": 0.6,
      "type": "[1,2] hydrogen shift"
    },
    {
      "product": "C/C=C1/NN[C]CO1",
      "reaction_energy": 41.5,
      "error": 0.6,
      "type": "[1,2] hydrogen shift"
    },
    {
      "product": "CC=C=N/N=C\\CO",
      "reaction_energy": 23.2,
      "error": 0.6
    },
    {
      "product": "C=CC12NN1CCO2",
      "reaction_energy": 14.4,
      "error": 0.6
    }
  ]
}

* * *

{
  "reactant": "CC(C)NC(=O)OC#N",
  "reactions_kcal_mol": [
    {
      "product": "CC(C)N=C=O.N=C=O",
      "reaction_energy": -7.3,
      "error": 0.6,
      "type": "loss of isocyanic acid"
    },
    {
      "product": "CC(C)N=C=O.N#CO",
      "reaction_energy": 17.3,
      "error": 0.6
    },
    {
      "product": "CC(C)/N=C(/O)OC#N",
      "reaction_energy": 22.0,
      "error": 0.6,
      "type": "[1,3] hydrogen shift"
    },
    {
      "product": "C=CC.N#COC(=N)O",
      "reaction_energy": 41.1,
      "error": 0.6,
      "type": "loss of propene"
    },
    {
      "product": "C[C@H]1C[C@@](O)(OC#N)N1",
      "reaction_energy": 28.3,
      "error": 0.6
    }
  ]
}

* * *

{
  "reactant": "OB1COCON1",
  "reactions_kcal_mol": [
    {
      "product": "NB(O)COC=O",
      "reaction_energy": -59.7,
      "error": 0.5
    }
  ]
}

* * *

{
  "reactant": "O=C1BOC1F.OCC(O)(O)Cl",
  "reactions_kcal_mol": [
    {
      "product": "O=C[C@H](F)OBO[C@@](O)(Cl)CO",
      "reaction_energy": -55.3,
      "error": 0.8
    }
  ]
}

* * *

{
  "reactant": "C=NCNN=S.CN(C)BO",
  "reactions_kcal_mol": [
    {
      "product": "CN(BO)CN(C)CNN=S",
      "reaction_energy": -19.2,
      "error": 0.8,
      "type": "addition"
    }
  ]
}

* * *

{
  "reactant": "COCC(S)Br.O=C1N2CC12S",
  "reactions_kcal_mol": [
    {
      "product": "COC[C@H](Br)SC(=O)[C@@]1(S)CN1",
      "reaction_energy": -39.4,
      "error": 0.9
    }
  ]
}

* * *

{
  "reactant": "CCN[C@]1(C)B[C@@H](C)CC1",
  "reactions_kcal_mol": [
    {
      "product": "BC(C)(C/C=C/C)NCC",
      "reaction_energy": 24.8,
      "error": 0.7
    }
  ]
}

* * *

{
  "reactant": "C=C(CC)SC.N=C=NC(=O)N1OO1",
  "reactions_kcal_mol": [
    {
      "product": "C=C(CC)SCC(=N)/N=C(\\O)N1OO1",
      "reaction_energy": -21.0,
      "error": 1.0,
      "type": "addition"
    }
  ]
}